Isomers by computed energy, kcal/mol (gas phase, electronic energies; best shapes found)

C=C1CC(=O)C(F)=N1 < C=C1CN=C(F)C1=O < C=C1CN1C(F)=C=O < FC#COCC1=NC1
0.0, 2.9 ± 0.6, 72.2 ± 0.6, 111.4 ± 0.6

---

C=C(C=N)NC=O < N=CC(=N)/C=C\O < N=CC(=N)CC=O < N=CC(=N)/C=C/O < N=CC1=CC(O)N1
0.0, 12.6 ± 0.5, 17.2 ± 0.5, 20.1 ± 0.5, 37.8 ± 0.5

---

CC(O)N/C(=C\N)C(=O)N=O < CC(/N=C/CN)OC(=O)N=O < CC(O)/N=C(/CN)C(=O)N=O < CC([O-])/N=C(/CN)C(=O)[NH+]=O
0.0, 9.6 ± 2.1, 19.1 ± 2.1, 39.9 ± 2.1

---

N=C(CCl)C(=O)F < O=C(F)C1(Cl)CN1 < C=[NH+]/C(Cl)=C(\[O-])F < C=[NH+]/C(Cl)=C(/[O-])F < O[C@]1(F)N2C[C@@]21Cl
0.0, 17.0 ± 0.5, 21.4 ± 0.5, 22.9 ± 0.5, 49.5 ± 0.5

---

C#C/C=C(O)\C=N\O < C=C/C=C(/O)C#[N+][O-] < C#CC/C(O)=C/N=O < C#CCC(O)=C=NO
0.0, 0.4 ± 0.6, 12.7 ± 0.6, 30.2 ± 0.6

---

NC(=S)C/C(N)=C/CF < C=C(N)C(CF)C(N)=S < C[C@](N)(S)[C@@H](C#N)CF < C=C(N)C(CF)C(=N)S < N=C1C[C@](N)(S)[C@@H]1CF < N=C1C[C@]([NH3+])([S-])[C@@H]1CF
0.0, 2.3 ± 0.6, 5.4 ± 0.6, 15.1 ± 0.6, 23.2 ± 0.6, 44.4 ± 0.6

---

C[C@H]1O[C@]12C=NCN2 < C[C@H]1OC2=NCN[C@H]21 ≈ C=COC1=CNCN1
0.0, 11.9 ± 0.6, 11.9 ± 0.6

---

N=CCSC(N)=O < O=C1NNCCS1 < N=CCSC(=N)O < OC1=NNCCS1 < C=CSC(=O)NN < O=C=NNCCS < OC12NN1CCS2
0.0, 17.9 ± 0.5, 18.1 ± 0.5, 25.7 ± 0.5, 28.3 ± 0.5, 37.5 ± 0.5, 44.5 ± 0.5

---

C#CC(=O)N(C)CCC < C#CC(=O)C(C)CNC < C=C=C(O)C(C)CN=C < C#C[C@]1(O)[C@H](C)CN1C < C=C=C(O)N(C)CC=C < CC1C[N+]2(C)C=[C-]C12O
0.0, 13.8 ± 0.6, 16.5 ± 0.6, 23.4 ± 0.6, 27.5 ± 0.6, 65.4 ± 0.6

---

CCCC(C)(C)OC=O < CCC(C=O)C(C)(C)O < CC[C@H]1[C@H](O)OC1(C)C < CC/C(=C\O)C(C)(C)O
0.0, 10.8 ± 0.4, 18.8 ± 0.4, 19.0 ± 0.4